Calculated start, saddle point and product (electronic energies, gas phase; machine-learned potential, ±0.9 kcal/mol)

COc1ccc(COB(O)O)cc1 → COC1=C=CC(COB(O)O)=CC1

Start (Å)
C 1.298 0.530 -2.064
O 0.423 1.519 -2.587
B 0.208 2.696 -1.908
O -0.519 3.668 -2.528
O 0.675 2.978 -0.660
C 0.794 -0.098 -0.792
C -0.541 -0.462 -0.658
C -1.015 -1.059 0.505
C -0.137 -1.304 1.560
O -0.493 -1.878 2.737
C -1.855 -2.225 2.896
C 1.205 -0.942 1.441
C 1.659 -0.344 0.277
H 2.290 0.955 -1.895
H 1.392 -0.223 -2.845
H -0.757 3.404 -3.416
H 1.018 2.214 -0.194
H -1.227 -0.268 -1.473
H -2.058 -1.324 0.576
H -2.498 -1.348 2.808
H -1.941 -2.638 3.896
H -2.159 -2.976 2.166
H 1.869 -1.132 2.271
H 2.702 -0.062 0.198

Saddle point (Å), 110.9 kcal/mol above the start
C 1.359 0.449 -1.999
O 0.499 1.421 -2.560
B 0.373 2.661 -1.975
O -0.413 3.584 -2.592
O 0.975 3.042 -0.815
C 0.836 -0.151 -0.718
C -0.524 -0.196 -0.467
C -0.975 -0.793 0.717
C -0.007 -1.411 1.616
O -0.423 -2.164 2.668
C -1.812 -2.384 2.832
C 1.405 -1.318 1.424
C 1.739 -0.637 0.245
H 2.355 0.867 -1.825
H 1.468 -0.338 -2.744
H -0.760 3.251 -3.418
H 1.454 2.349 -0.360
H -1.237 0.257 -1.139
H -2.027 -0.777 0.966
H -2.337 -1.460 3.088
H -1.904 -3.081 3.656
H -2.256 -2.820 1.937
H -0.248 -0.173 1.748
H 2.795 -0.496 0.024

Product (Å), +76.5 kcal/mol from the start
C 1.423 0.338 -1.870
O 0.520 1.090 -2.655
B 0.298 2.421 -2.397
O -0.443 3.135 -3.288
O 0.764 3.091 -1.306
C 0.900 -0.056 -0.520
C -0.357 0.159 -0.101
C -0.829 -0.261 1.288
C 0.022 -1.413 1.746
O -0.511 -2.594 2.116
C -1.812 -2.578 2.687
C 1.336 -1.283 1.493
C 1.855 -0.557 0.497
H 2.364 0.884 -1.745
H 1.657 -0.564 -2.437
H -0.678 2.602 -4.048
H 1.124 2.516 -0.630
H -1.074 0.661 -0.736
H -1.872 -0.568 1.237
H -1.908 -1.780 3.422
H -1.931 -3.538 3.178
H -2.583 -2.472 1.924
H -0.796 0.607 1.954
H 2.864 -0.156 0.500

Changing bonds at start, saddle and product (Å; atoms numbered as listed): C12–H23 1.08, 2.04, 2.89; C8–H23 3.38, 1.41, 1.09